Calculated start, saddle point and product (electronic energies, gas phase; from a machine-learned potential, ±0.4 kcal/mol)

C=C(CCC)C(O)CC → C=C.C=C(C)C(O)CC (loss of ethylene)

Reactant (Å):
C 0.709 1.303 1.290
C -0.143 0.752 0.422
C -0.786 1.560 -0.674
C -0.248 1.230 -2.070
C 1.227 1.563 -2.232
C -0.543 -0.706 0.479
O -1.953 -0.804 0.701
C 0.225 -1.558 1.477
C -0.156 -3.028 1.380
H 0.952 2.356 1.227
H 1.189 0.734 2.072
H -0.623 2.621 -0.474
H -1.863 1.383 -0.658
H -0.418 0.175 -2.292
H -0.833 1.790 -2.801
H 1.571 1.347 -3.243
H 1.407 2.621 -2.036
H 1.841 0.992 -1.537
H -0.406 -1.142 -0.515
H -2.142 -0.332 1.517
H 1.295 -1.437 1.294
H 0.030 -1.186 2.486
H 0.092 -3.426 0.397
H -1.225 -3.159 1.534
H 0.374 -3.619 2.125

Transition state (Å), 59.4 kcal/mol above it:
C 1.014 1.240 0.655
C -0.294 0.746 0.398
C -1.079 1.563 -0.417
C -0.153 1.449 -2.165
C 1.247 1.516 -2.046
C -0.593 -0.737 0.401
O -1.994 -0.961 0.550
C 0.203 -1.538 1.423
C -0.160 -3.015 1.407
H 1.068 2.294 0.913
H 1.702 0.637 1.234
H -0.979 2.633 -0.283
H -2.070 1.232 -0.697
H -0.581 0.513 -2.498
H -0.667 2.322 -2.544
H 1.843 0.646 -2.283
H 1.745 2.470 -2.167
H 1.430 1.309 -0.533
H -0.366 -1.140 -0.594
H -2.285 -0.436 1.300
H 1.266 -1.423 1.204
H 0.037 -1.114 2.417
H 0.002 -3.442 0.417
H -1.207 -3.161 1.660
H 0.449 -3.572 2.116

Product (Å), at 22.9 kcal/mol:
C 1.189 1.516 0.725
C -0.238 1.060 0.643
C -1.255 1.922 0.693
C -0.295 0.638 -2.906
C 0.983 0.612 -3.280
C -0.450 -0.426 0.470
O -1.809 -0.768 0.248
C 0.123 -1.231 1.636
C 0.042 -2.732 1.401
H 1.251 2.600 0.658
H 1.659 1.208 1.659
H -1.076 2.981 0.814
H -2.280 1.597 0.590
H -0.914 -0.247 -2.939
H -0.758 1.544 -2.542
H 1.449 -0.297 -3.635
H 1.600 1.498 -3.241
H 1.776 1.085 -0.089
H 0.065 -0.727 -0.447
H -2.291 -0.575 1.056
H 1.161 -0.938 1.801
H -0.427 -0.954 2.541
H 0.623 -3.014 0.523
H -0.986 -3.044 1.234
H 0.435 -3.282 2.255

Bond lengths, start to saddle to product (Å; atoms in order): C3–C4 1.53, 1.98, 3.94; C5–H18 1.09, 1.54, 3.32; C1–H18 3.06, 1.26, 1.09


CC[C@](C)(F)[C@H](C)CF → C=C(CC)C(C)CF.F (loss of hydrogen fluoride)

Reactant (Å):
C 2.298 -0.196 1.255
C 1.139 -0.529 0.324
C 0.015 0.500 0.339
C 0.472 1.873 -0.110
F -0.385 0.655 1.684
C -1.243 0.029 -0.411
C -1.961 -1.119 0.301
C -0.985 -0.423 -1.833
F -0.445 0.588 -2.621
H 1.944 -0.036 2.271
H 3.011 -1.018 1.269
H 2.829 0.697 0.933
H 0.726 -1.501 0.597
H 1.505 -0.612 -0.701
H 0.881 1.832 -1.116
H 1.232 2.248 0.574
H -0.369 2.564 -0.104
H -1.921 0.885 -0.448
H -2.929 -1.299 -0.166
H -2.127 -0.882 1.347
H -1.390 -2.046 0.247
H -0.294 -1.265 -1.864
H -1.924 -0.724 -2.297

Transition state (Å), 55.8 kcal/mol above it:
C 2.416 -0.254 0.989
C 1.131 -0.661 0.288
C 0.163 0.440 0.015
C 0.572 1.785 -0.072
F -0.343 0.791 1.992
C -1.231 0.087 -0.422
C -1.855 -1.089 0.318
C -1.224 -0.224 -1.914
F -0.812 0.867 -2.660
H 2.180 0.236 1.932
H 3.013 -1.139 1.198
H 3.022 0.416 0.382
H 0.626 -1.439 0.853
H 1.359 -1.084 -0.699
H 1.629 2.004 -0.091
H 0.194 1.714 1.115
H -0.078 2.463 -0.608
H -1.845 0.976 -0.272
H -2.911 -1.167 0.061
H -1.757 -0.929 1.388
H -1.380 -2.034 0.051
H -0.555 -1.055 -2.145
H -2.233 -0.481 -2.231

Product (Å), at 10.7 kcal/mol:
C 2.536 -0.222 0.627
C 1.141 -0.636 0.186
C 0.181 0.494 -0.078
C 0.496 1.779 0.123
F -0.482 0.866 2.888
C -1.191 0.128 -0.599
C -1.879 -0.962 0.224
C -1.132 -0.321 -2.047
F -0.620 0.685 -2.850
H 2.507 0.318 1.573
H 3.160 -1.101 0.768
H 3.012 0.415 -0.116
H 0.701 -1.290 0.944
H 1.213 -1.244 -0.719
H 1.474 2.084 0.469
H -0.212 1.105 2.030
H -0.218 2.561 -0.095
H -1.806 1.030 -0.570
H -2.911 -1.086 -0.102
H -1.884 -0.705 1.282
H -1.376 -1.922 0.112
H -0.497 -1.199 -2.170
H -2.134 -0.555 -2.409

Changing bonds at start, saddle and product (Å; atoms numbered as listed): C3–F5 1.41, 2.07, 3.06; C4–H16 1.09, 1.25, 2.14; F5–H16 2.53, 1.38, 0.93


C=C.[OH3+] → CC[OH2+] (addition)

Reactant (Å):
C -0.792 0.183 1.021
C -0.536 1.132 0.106
H -1.636 -0.486 0.917
H -0.192 0.088 1.916
H 0.272 1.839 0.241
H -1.173 1.264 -0.759
O 1.003 -1.151 -0.809
H 0.393 -0.444 -0.333
H 1.937 -0.885 -0.833
H 0.691 -1.375 -1.700

Transition state (Å), 10.8 kcal/mol above it:
C 0.646 -1.005 0.703
C 0.914 0.122 -0.078
H 0.746 -1.978 0.239
H 0.814 -0.934 1.770
H 1.034 1.101 0.366
H 0.967 0.062 -1.157
O -1.324 0.958 -0.550
H -0.453 -0.691 0.539
H -1.718 1.734 -0.142
H -1.777 0.870 -1.394

Product (Å), at -9.7 kcal/mol:
C 0.221 -0.958 0.685
C 0.444 0.276 -0.154
H 0.616 -1.837 0.185
H 0.704 -0.851 1.651
H 0.945 1.091 0.354
H 0.898 0.100 -1.121
O -0.936 0.889 -0.512
H -0.841 -1.118 0.860
H -1.052 1.798 -0.197
H -1.148 0.850 -1.456

Bond lengths, start to saddle to product (Å; atoms in order): O7–H8 1.05, 2.16, 2.43; C1–H8 1.90, 1.15, 1.09; C2–O7 2.90, 2.43, 1.55